Calculated barriers for different R in [R]CC(=O)OOC (loss of formaldehyde) (gas phase, no zero-point energy; products apart; lowest routes found; machine-learned potential, ±1.7 kJ/mol)

R = methoxycarbonyl: COOC(=O)CC(=O)OC → C=O.COC(=O)CC(=O)O

| R | barrier (kJ/mol) | reaction energy (kJ/mol) |
|---|---|---|
| propynyl | 152 | -210 |
| carboxymethyl | 154 | -206 |
| isopropenyl | 154 | -210 |
| methoxycarbonyl | 155 | -210 |
| dimethylamino | 155 | -216 |
| tert-butyl | 156 | -206 |
| isopropyl | 156 | -208 |
| aminomethyl | 157 | -211 |
| cyclobutyl | 159 | -210 |
| hydroxymethyl | 164 | -211 |